Calculated reactions, lowest barriers found (gas phase, electronic energies; products apart; from a machine-learned potential, ±0.8 kcal/mol)

Reactions of C=CC(OC(=O)CC)[Si](C)(C)C

| product | barrier (kcal/mol) | reaction energy (kcal/mol) |
|---|---|---|
| CCC(=O)OC/C=C/[Si](C)(C)C | 43 | -2 |
| C/C=C(\OC(=O)CC)[Si](C)(C)C | 56 | -5 |
| C/C=C/OC(=O)CC.C=[Si](C)C | 61 | 49 |